Calculated reaction path (electronic energies, gas phase; ±3 kJ/mol)

C/N=C(\C)C/N=C\N=N → C/N=C(C)/C=N\C=N/N ([1,5] hydrogen shift)

Start (Å)
C 2.64 1.26 0.55
N 1.73 0.19 0.19
C 0.55 0.25 0.67
C 0.02 1.33 1.57
C -0.39 -0.88 0.32
N -1.62 -0.32 -0.23
C -2.16 -0.85 -1.24
N -1.64 -2.00 -1.92
N -2.40 -2.33 -2.85
H 2.27 2.23 0.21
H 2.80 1.32 1.63
H 3.60 1.08 0.08
H 0.06 2.30 1.06
H 0.65 1.42 2.46
H -1.00 1.14 1.86
H -0.67 -1.39 1.25
H 0.11 -1.58 -0.34
H -3.08 -0.44 -1.66
H -1.98 -3.16 -3.29

Saddle point (Å), 119 kJ/mol above the start
C 2.35 1.17 -0.22
N 1.56 -0.02 0.06
C 0.39 0.14 0.51
C -0.27 1.47 0.79
C -0.38 -1.13 0.85
N -1.75 -1.10 0.87
C -2.40 -1.02 -0.28
N -1.90 -1.55 -1.42
N -0.61 -1.63 -1.56
H 1.82 1.87 -0.87
H 2.61 1.70 0.70
H 3.27 0.88 -0.72
H -0.22 2.12 -0.08
H 0.28 1.97 1.60
H -1.30 1.35 1.10
H 0.05 -1.64 1.71
H -0.12 -1.69 -0.29
H -3.46 -0.86 -0.28
H -0.42 -2.46 -2.12

Product (Å), -36 kJ/mol from the start
C 2.48 1.19 0.68
N 1.63 0.08 1.03
C 0.38 0.12 0.76
C -0.39 1.27 0.17
C -0.32 -1.15 1.12
N -1.43 -1.61 0.72
C -2.25 -0.98 -0.24
N -2.03 -0.93 -1.50
N -0.78 -1.36 -1.93
H 2.10 1.83 -0.12
H 2.65 1.79 1.57
H 3.45 0.79 0.37
H -0.49 1.14 -0.91
H 0.11 2.21 0.37
H -1.39 1.31 0.59
H 0.26 -1.77 1.80
H -0.41 -2.12 -1.37
H -3.21 -0.65 0.11
H -0.87 -1.64 -2.89

Changing bonds at start, saddle and product (Å; atoms numbered as listed): C5-H17 1.09, 1.29, 2.68; N9-H17 3.64, 1.36, 1.02